Isomers, calculated energies in kcal/mol (gas phase, no zero-point energy; best shapes found)

isomer,energy
COC(=N)C(=N)O,0.0
CO/C(C=N)=N\O,50.6 ± 0.5
COC(=C=N)NO,81.0 ± 0.5
COC(=C=[NH2+])N[O-],92.9 ± 0.5

---

isomer,energy
Cc1cc(F)nn1C,0.0
Cc1cc(F)n(C)n1,3.0 ± 0.6
CC1=CC(C)(F)N=N1,22.2 ± 0.6
C=N/N=C(C)\C=C\F,36.7 ± 0.6
C=C=NN(C)C(=C)F,59.9 ± 0.6

---

isomer,energy
C=C=CC=[NH2+],0.0
C=C1CC=[NH+]1,8.5 ± 0.4
C#CCC=[NH2+],9.4 ± 0.4

---

isomer,energy
CCC(=O)C(C)(CC)[SiH](C)C,0.0
CC[C@]1(C)[C@@H](OC)C[Si]1(C)C,18.6 ± 0.8
C=C(OC)C(C)(CC)[SiH](C)C,21.3 ± 0.8

---

isomer,energy
CC1=COC=NC1,0.0
CC1=COCN=C1,4.4 ± 0.5
C[C@H]1C=N[C@H]2O[C@@H]12,15.9 ± 0.5
CC1=CN[C@H]2O[C@@H]12,16.8 ± 0.5
C=C1CN[C@H]2O[C@@H]12,20.7 ± 0.5
CC1=C[OH+]C=N[CH-]1,72.1 ± 0.5

---

isomer,energy
CC[C@]1(C)OC(C)(C)S[C@@H]1C,0.0
C[C@H]1CCC[C@](C)(O)[C@@H](C)S1,0.5 ± 0.8
CC[C@](C)(O)[C@@H](C)CC(C)=S,11.9 ± 0.8
C=C(C)S[C@H](C)[C@@](C)(O)CC,14.4 ± 0.8

---

isomer,energy
NSC1(Cl)COCC1=O,0.0
NSC(=O)C1(Cl)COC1,12.8 ± 0.7
NSC1(C(=O)Cl)COC1,13.0 ± 0.7

---

isomer,energy
CC(=C=S)C(F)(F)C#N,0.0
CSC#CC(F)(F)C#N,20.4 ± 0.6
CSC(F)=C=C(F)C#N,23.7 ± 0.6
CC1=C(C(F)(F)C#N)S1,27.9 ± 0.6
C[N+]#CC(F)(F)C#C[S-],56.1 ± 0.6

---

isomer,energy
COC(=[NH2+])Cc1ccc(Cl)cc1,0.0
CO/C=[NH+]/Cc1ccc(Cl)cc1,13.1 ± 0.8
COC1=[NH+]C2(C=CC(Cl)=CC2)C1,41.0 ± 0.8
C[OH+]C(=N)Cc1ccc(Cl)cc1,44.0 ± 0.8
CO/C(N)=C/C1C=C[C+](Cl)C=C1,54.1 ± 0.9

---

isomer,energy
CC[C@H]1[C@@H](C)NS[C@@H]1C,0.0
C/C=C(/CC)C(C)SN,9.6 ± 0.6
C/C=C(\CC)C(C)[NH2+][S-],25.0 ± 0.7